Isomers by computed energy, kcal/mol (gas phase, electronic energies; best shapes found; from a machine-learned potential)

O=C1NC[C@H](CO)[C@H](O)N1  0.0
NC[C@@H]1[C@@H](O)C(=O)N[C@H]1O  6.3 ± 0.7
NC[C@H](CO)[C@H](O)N=C=O  19.7 ± 0.7
N=C[C@H](CO)[C@H](O)NC=O  19.9 ± 0.7
N[C@@H]1[C@H](CO)[C@H](O)N1C=O  31.7 ± 0.7

---

N/C=N/C=C1/COOSC1  0.0
N/C=N/C=C(/C[O-])C[S+]=O  1.8 ± 2.1
N=CN/C=C1/COOSC1  3.5 ± 0.7

---

CC1=CC(=N)CCC1  0.0
CC1=CCCC(N)=C1  4.0 ± 0.6
C=C(C)CCCC#N  7.8 ± 0.6
C[C@H]1CC[C@H]2C(=N)[C@@H]12  30.0 ± 0.6
CC1=C=C(N)CCC1  42.8 ± 0.6

---

N#COCCC=N  0.0
N#CC1CCON1  15.6 ± 0.5
C=CONC=C=N  58.8 ± 0.5

---

CC1C=CCC(C)(C)C1  0.0
CC1(C)CC[C@H]2C[C@H]2C1  10.8 ± 0.4
C=CCC(C)C=C(C)C  22.2 ± 0.4
C=CCC(C)(C)CC=C  25.3 ± 0.4

---

CC(=O)C(C)(C)C#N  0.0
CC(C)(C)C(=O)C#N  6.3 ± 0.6
[C-]#[N+]C(=O)C(C)(C)C  20.7 ± 0.6
CC1(C)C[NH+]=C=C1[O-]  42.2 ± 0.6